Computed activation energies (electronic energies, gas phase; relative to separate molecules; closed-shell steps only; from a machine-learned potential)

Reactant: OC1=C=C(Cl)CNN1
Product: O=C1C=C(Cl)CNN1
Barrier: 23.4 ± 0.6 kcal/mol

Reactant: OC1=C=C(Cl)CNN1
Product: C=N.N=C(O)C#CCl
Barrier: 38.2 ± 0.7 kcal/mol

Reactant: OC1=C=C(Cl)CNN1
Product: NNCC(Cl)=C=C=O
Barrier: 45.8 ± 0.6 kcal/mol


Reactant: B/C(Cl)=C1/CN1.CCSC(O)=S
Product: CCS[C@@]1(S)[OH+][BH2-][C@]1(Cl)C1=NC1
Barrier: 19.3 ± 0.8 kcal/mol

Reactant: B/C(Cl)=C1/CN1.CCSC(O)=S
Product: CC/[S+]=C(/S)O[BH2-]/C(Cl)=C1/CN1
Barrier: 22.4 ± 0.8 kcal/mol

Reactant: B/C(Cl)=C1/CN1.CCSC(O)=S
Product: C=C.OC(=S)[SH+][BH2-]/C(Cl)=C1/CN1
Barrier: 43.9 ± 0.8 kcal/mol


Reactant: C=C1OCCNC1=O
Product: C=C1OCCN=C1O
Barrier: 44.1 ± 0.6 kcal/mol

Reactant: C=C1OCCNC1=O
Product: C=CNC(=O)C(C)=O
Barrier: 69.0 ± 0.6 kcal/mol

Reactant: C=C1OCCNC1=O
Product: C=CNC(=O)C(=C)O
Barrier: 79.2 ± 0.6 kcal/mol

Reactant: C=C1OCCNC1=O
Product: O=C1CCNC(=O)C1
Barrier: 80.0 ± 2.1 kcal/mol

Reactant: C=C1OCCNC1=O
Product: C=COC(=C)C(=N)O
Barrier: 88.8 ± 0.6 kcal/mol

Reactant: C=C1OCCNC1=O
Product: C=C(C=O)OCC=N
Barrier: 90.8 ± 0.6 kcal/mol

Reactant: C=C1OCCNC1=O
Product: C=NC(=O)C(=C)OC
Barrier: 119.1 ± 0.6 kcal/mol


Reactant: C/C=C1\C[C@@H](C)C[C@H]1N
Product: C/C=C1/C=CC(C)C1.N
Barrier: 70.6 ± 0.6 kcal/mol

Reactant: C/C=C1\C[C@@H](C)C[C@H]1N
Product: C/C=C\CC(C)/C=C\N
Barrier: 95.4 ± 2.1 kcal/mol

Reactant: C/C=C1\C[C@@H](C)C[C@H]1N
Product: C/C=C\CC(C)CC=N
Barrier: 96.0 ± 0.6 kcal/mol